Calculated reactions, lowest barriers found (electronic energies, gas phase; reactants and products apart; closed-shell steps only; ±0.6 kcal/mol)

# C[C@H]1OC[C@@H](F)[C@@H]1Cl
- C=C[C@@H](Cl)[C@H](F)CO: barrier 68.6 kcal/mol   ΔE 12.1 kcal/mol

---

# O=C=C=C1C[C@H]2N[C@H]2O1
- O=C=CC(=O)CC1C=N1: barrier 49.4 kcal/mol   ΔE -3.5 kcal/mol
- C=CC=N.O=C=C=C=O: barrier 60.9 kcal/mol   ΔE -11.5 kcal/mol
- O=CC1CC#CC(=O)N1: barrier 62.9 kcal/mol   ΔE 6.8 kcal/mol
- O=C=C=C1CC=NCO1: barrier 71.0 kcal/mol   ΔE -11.0 kcal/mol
- OC#CC1=C[C@H]2N[C@H]2O1: barrier 77.0 kcal/mol   ΔE 24.2 kcal/mol  ([1,5] hydrogen shift)

---

# C=C(O)BOC.ONCOP
- COBC(O)CPOCNO: barrier 32.3 kcal/mol   ΔE -17.1 kcal/mol  (addition)
- C=CO.COBONCOP: barrier 46.3 kcal/mol   ΔE -19.6 kcal/mol